[1,3] shift of a group, calculated (gas phase, no zero-point energy; closed-shell steps only; from a machine-learned potential, ±2 kJ/mol)

(reaction energy, barrier; kJ/mol)
- C=C1CO[SiH2]N1OCCl → ClCO/N=C1/CO[SiH2]C1: -2, 252
- CN(C)/C(Cl)=N/CCl → C/N=C(\Cl)N(C)CCl: -11, 302
- C=NC1(S)CS1 → SC1=NCCS1: -113, 190
- CN(CCl)N=S → C/N=N/SCCl: -6, 223